Substituent effects on [R]C=CC=C with formonitrile oxide ([3+2] cycloaddition), calculated (electronic energies, gas phase; relative to separate molecules; lowest routes found; from a machine-learned potential, ±2 kJ/mol)

R = formyl: C#[N+][O-].C=C/C=C\C=O → C=C[C@@H]1ON=C[C@@H]1C=O

barrier, reaction energy (kJ/mol)
- H  51  -177
- formyl  58  -154
- chloro  64  -168
- methyl  67  -174
- fluoro  72  -169